Calculated reaction path (gas phase, no zero-point energy; ±0.6 kcal/mol)

CO[C@H]1O[SiH2][C@@H]2[C@@H](C)[C@H]12 → C=C[C@@H]1C[C@@H](OC)O[SiH2]1

Start (Å)
C -3.11 0.47 -1.02
O -2.00 -0.34 -0.67
C -0.80 0.38 -0.63
O -0.83 1.37 0.38
Si -0.25 0.82 1.84
C 0.78 -0.54 1.13
C 1.66 -0.09 -0.02
C 2.86 -0.92 -0.39
C 0.30 -0.61 -0.32
H -3.30 1.22 -0.25
H -2.94 0.97 -1.97
H -3.96 -0.19 -1.11
H -0.66 0.91 -1.57
H -1.31 0.34 2.75
H 0.48 1.93 2.48
H 1.03 -1.47 1.62
H 1.79 0.98 -0.13
H 2.64 -1.99 -0.28
H 3.15 -0.75 -1.43
H 3.71 -0.69 0.25
H 0.20 -1.58 -0.80

Saddle point (Å), 81 kcal/mol above the start
C -3.13 -0.19 -0.93
O -1.78 -0.56 -0.68
C -0.89 0.50 -0.86
O -1.12 1.51 0.13
Si -0.17 1.29 1.47
C 0.79 -0.20 0.87
C 2.27 -0.23 0.82
C 2.66 -1.35 0.05
C 0.51 -0.03 -0.65
H -3.46 0.57 -0.22
H -3.24 0.20 -1.94
H -3.72 -1.09 -0.82
H -1.05 0.97 -1.83
H -1.00 1.08 2.67
H 0.70 2.46 1.67
H 0.37 -1.15 1.22
H 2.82 0.70 0.79
H 2.25 -2.31 0.38
H 1.73 -1.15 -0.83
H 3.67 -1.42 -0.34
H 1.25 0.61 -1.14

Product (Å), -1 kcal/mol from the start
C -3.20 -0.13 -0.80
O -1.83 -0.50 -0.79
C -0.98 0.58 -1.01
O -1.05 1.51 0.06
Si -0.01 1.10 1.28
C 0.89 -0.29 0.38
C 2.37 -0.34 0.54
C 3.04 -1.35 1.11
C 0.44 0.03 -1.07
H -3.42 0.58 0.00
H -3.47 0.33 -1.76
H -3.77 -1.04 -0.66
H -1.27 1.11 -1.92
H -0.72 0.67 2.50
H 0.85 2.25 1.61
H 0.45 -1.24 0.69
H 2.92 0.52 0.18
H 2.52 -2.22 1.48
H 0.49 -0.85 -1.72
H 4.11 -1.31 1.21
H 1.09 0.80 -1.49

Changing bonds at start, saddle and product (Å; atoms numbered as listed): C7–C9 1.49, 2.30, 2.54; C8–H19 1.09, 1.30, 3.84; C9–H19 3.06, 1.67, 1.09


CC(C=C=N)(CF)CF → CC(CF)(CF)CC#N

Start (Å)
C 0.93 -0.95 -1.35
C 0.26 -0.09 -0.28
C -1.06 -0.71 0.12
C -1.78 -0.29 1.14
N -2.37 0.01 2.17
C 1.14 -0.00 0.96
F 2.36 0.57 0.63
C 0.05 1.30 -0.86
F -0.58 2.12 0.07
H 0.29 -1.03 -2.23
H 1.09 -1.96 -0.96
H 1.89 -0.53 -1.64
H -1.47 -1.52 -0.47
H -3.04 0.77 2.08
H 0.68 0.61 1.73
H 1.34 -1.00 1.35
H 1.01 1.76 -1.10
H -0.58 1.26 -1.74

Saddle point (Å), 65 kcal/mol above the start
C 0.91 -0.89 -1.32
C 0.21 -0.09 -0.22
C -1.06 -0.80 0.16
C -1.75 -0.45 1.32
N -2.29 -0.28 2.41
C 1.11 0.01 1.00
F 2.30 0.65 0.66
C -0.07 1.31 -0.77
F -0.80 2.05 0.15
H 0.27 -0.98 -2.20
H 1.15 -1.88 -0.96
H 1.84 -0.39 -1.62
H -1.66 -1.23 -0.63
H -2.16 0.61 1.12
H 0.64 0.60 1.79
H 1.35 -0.98 1.37
H 0.85 1.84 -0.96
H -0.67 1.24 -1.68

Product (Å), -27 kcal/mol from the start
C 0.88 -1.04 -0.74
C 0.10 0.14 -0.15
C -1.34 -0.28 0.21
C -1.38 -1.36 1.19
N -1.39 -2.22 1.97
C 0.78 0.66 1.11
F 2.07 1.07 0.80
C 0.03 1.24 -1.19
F -0.73 2.30 -0.71
H 0.40 -1.40 -1.65
H 0.92 -1.86 -0.03
H 1.90 -0.74 -0.97
H -1.85 -0.62 -0.69
H -1.90 0.57 0.60
H 0.25 1.52 1.51
H 0.85 -0.12 1.86
H 1.02 1.61 -1.42
H -0.45 0.88 -2.10

Bond lengths, start to saddle to product (Å; atoms in order): N5–H14 1.02, 1.57, 3.15; C3–H14 3.15, 2.03, 1.09